Lowest calculated barriers found (gas phase, no zero-point energy; relative to separate molecules; products apart, ions in contact; closed-shell steps only)

# F/C(Br)=C1\CC1Cl

| product | barrier (kJ/mol) | reaction energy (kJ/mol) |
|---|---|---|
| FC(Cl)(Br)C1=CC1 | 265 ± 2 | +62 ± 2 |
| FC(Br)=C=CCCl | 265 ± 9 | -9 ± 2 |
| Cl.FC(Br)=C1C=C1 | 305 ± 9 | +154 ± 2 |
| FCC(Cl)C#CBr | 328 ± 2 | +3 ± 2 |

* * *

# N[C@]12C[C@H]1OC(=O)S2

| product | barrier (kJ/mol) | reaction energy (kJ/mol) |
|---|---|---|
| C=CC(N)=S.O=C=O | 163 ± 2 | -99 ± 2 |
| N=C1CC1OC(=O)S | 241 ± 2 | +121 ± 2 |
| N=C1CCOC(=O)S1 | 341 ± 9 | -53 ± 2 |
| NC1(SC(=O)O)C=C1 | 371 ± 2 | +132 ± 2 |

* * *

# CCN(S)CF.N#CC(=O)C=O

| product | barrier (kJ/mol) | reaction energy (kJ/mol) |
|---|---|---|
| CCN([S-])CF.N#CC(=O)C=[OH+] | 114 ± 9 | +51 ± 9 |
| CCN([S-])CF.N#CC(=[OH+])C=O | 115 ± 9 | +54 ± 9 |
| CCN(CF)SC(O)C(=O)C#N | 137 ± 4 | -92 ± 4 |